Computed reactions and their energies (gas phase, no zero-point energy; products apart; closed-shell steps only)

Reactant: CC[C@@]1(O)OC[C@H](C)O1
Product: CCC(=O)OCC(C)O
Reaction energy: -7 ± 1 kcal/mol

Reactant: CC[C@@]1(O)OC[C@H](C)O1
Product: CCC(=O)OC(C)CO
Reaction energy: -7 ± 1 kcal/mol

Reactant: CC[C@@]1(O)OC[C@H](C)O1
Product: C/C=C(\O)OC(C)CO
Reaction energy: 21 ± 1 kcal/mol

Reactant: CC[C@@]1(O)OC[C@H](C)O1
Product: C/C=C(/O)OC(C)CO
Reaction energy: 20 ± 1 kcal/mol

Reactant: CC[C@@]1(O)OC[C@H](C)O1
Product: C/C=C(\O)OCC(C)O
Reaction energy: 19 ± 1 kcal/mol

Reactant: CC[C@@]1(O)OC[C@H](C)O1
Product: CC.CC1COC(=O)O1
Reaction energy: -1 ± 1 kcal/mol

* * *

Reactant: CN(P)CCO
Product: CN1CCOP1.[H][H]
Reaction energy: 4 ± 1 kcal/mol

Reactant: CN(P)CCO
Product: C=CN(C)P.O
Reaction energy: 5 ± 1 kcal/mol

Reactant: CN(P)CCO
Product: C/C=N/C.OP
Reaction energy: 2 ± 1 kcal/mol

Reactant: CN(P)CCO
Product: CN(P)CC=O.[H][H]
Reaction energy: 25 ± 1 kcal/mol

Reactant: CN(P)CCO
Product: C=O.CN(C)P
Reaction energy: 19 ± 1 kcal/mol

* * *

Reactant: CC1CCSPN1C
Product: C/C=[N+](\C)P[S-].C=C
Reaction energy: 48 ± 1 kcal/mol

Reactant: CC1CCSPN1C
Product: CCC(C)N(C)P=S
Reaction energy: -11 ± 1 kcal/mol

Reactant: CC1CCSPN1C
Product: CC(CC[S-])[N+](C)=P
Reaction energy: 56 ± 2 kcal/mol

Reactant: CC1CCSPN1C
Product: CC1CCP(S)N1C
Reaction energy: -9 ± 1 kcal/mol